Substitution at nitrogen: 6 computed examples (gas phase, electronic energies; reactants and products apart; from a machine-learned potential)

barrier, reaction energy in eV
CP(C)C.[N-]=[N+]=NCBr | CP(C)(C)=NCBr.N#N | 0.91 ± 0.03 | -3.32 ± 0.03
C#[N+][O-].CN=[N+]=[N-] | C/N=C\N=O.N#N | 1.04 ± 0.03 | -2.68 ± 0.09
CC(=O)OCN=[N+]=[N-].CNC | CC(=O)OC[N-][NH+](C)C.N#N | 1.28 ± 0.03 | -0.84 ± 0.03
CN(C)C.[N-]=[N+]=NCCO | C[N+](C)(C)[N-]CCO.N#N | 1.47 ± 0.03 | -0.62 ± 0.03
FCCS.[N-]=[N+]=N | N#N.N=[SH]CCF | 1.51 ± 0.02 | -1.01 ± 0.02
CNC.[N-]=[N+]=NCCCO | C[NH+](C)[N-]CCCO.N#N | 1.80 ± 0.03 | -0.43 ± 0.03